Calculated reaction energies (gas phase, electronic energies; products apart; closed-shell steps only; ±0.7 kcal/mol)

Start: CO[C@](O)(SC)[C@H]1NN1C
1. COC(=O)C1NN1C.CS; ΔE -2.3 kcal/mol
2. CO.CSC(=O)C1NN1C; ΔE +3.1 kcal/mol
3. C[N-]/[NH+]=C/C(O)(OC)SC; ΔE +5.0 kcal/mol